Easiest reactions found, calculated (gas phase, no zero-point energy; reactants and products apart; closed-shell steps only)

# NC1=C(F)CN1.[C-]1=C[SiH2]C=[NH+]1

| product | barrier (kcal/mol) | reaction energy (kcal/mol) | kind |
|---|---|---|---|
| NC1=NC[C@@]1(F)[C@@H]1C=[NH+][CH-][SiH2]1 | 3.4 ± 0.9 | -71.8 ± 0.8 | addition |

# CC(=O)C(C)(CO)C(=O)CP

| product | barrier (kcal/mol) | reaction energy (kcal/mol) | kind |
|---|---|---|---|
| C/C(O)=C(/C)C(=O)CP.C=O | 40.8 ± 0.8 | 28.2 ± 0.8 | loss of formaldehyde |
| C=P.CC(=O)C(C)(C=O)CO | 72.0 ± 0.8 | 32.7 ± 0.8 |  |
| CC(=O)/C(C)=C/O.O[C]CP | 80.4 ± 0.8 | 73.3 ± 0.8 |  |
| CC(=O)C1(C)COC1=O.CP | 85.8 ± 0.8 | 10.4 ± 0.8 |  |
| C=O.CC(=O)C(C)C(=O)CP | 92.0 ± 0.8 | 21.0 ± 0.8 | loss of formaldehyde |

# C=CC(N)OCO

| product | barrier (kcal/mol) | reaction energy (kcal/mol) | kind |
|---|---|---|---|
| C/C=C/N.O=CO | 38.9 ± 0.5 | -11.4 ± 0.5 | loss of formic acid |
| C=CC=N.OCO | 47.9 ± 0.5 | 11.0 ± 0.5 |  |
| C=CC(N)O.C=O | 48.6 ± 0.5 | 15.8 ± 0.5 | loss of formaldehyde |
| C=O.N/C=C/CO | 53.1 ± 0.5 | 16.8 ± 0.5 | loss of formaldehyde |
| C[C@@H]1OCO[C@H]1N | 60.3 ± 0.5 | -14.3 ± 0.5 |  |
| C[C@@H]1N[C@H]1OCO | 82.7 ± 0.5 | 11.0 ± 0.5 |  |
| C=C.N=COCO | 93.9 ± 0.5 | 9.9 ± 0.5 | loss of ethylene |

# CSCC(CO)CCO

| product | barrier (kcal/mol) | reaction energy (kcal/mol) | kind |
|---|---|---|---|
| C=C(CO)CCO.CS | 70.4 ± 0.7 | 19.8 ± 0.6 | loss of methanethiol |
| C=CC(CO)CSC.O | 72.0 ± 0.6 | 11.3 ± 0.6 | loss of water |
| C=O.CSCC(C)CO | 92.5 ± 0.6 | 18.3 ± 0.6 | loss of formaldehyde |
| C=O.CSCCCCO | 94.5 ± 0.6 | 19.5 ± 0.6 | loss of formaldehyde |

# O=NC1=NNCCC1

| product | barrier (kcal/mol) | reaction energy (kcal/mol) | kind |
|---|---|---|---|
| C=C.C=C(N=N)N=O | 69.1 ± 0.6 | 61.2 ± 0.6 | retro-[4+2] cycloaddition |
| [O-]/N=C1\CCC=[NH+]N1 | 79.7 ± 2.1 | 37.3 ± 0.7 | hydrogen shift |
| C=CC/C(N=O)=N\N | 88.4 ± 0.6 | 18.0 ± 0.6 |  |
| C=N/N=C(\CC)N=O | 110.8 ± 0.6 | 20.5 ± 0.6 |  |

# CCC(CO)CC(=O)O

| product | barrier (kcal/mol) | reaction energy (kcal/mol) | kind |
|---|---|---|---|
| CCC1COC(O)(O)C1 | 42.2 ± 0.4 | 6.8 ± 0.4 |  |
| C=C(CC)CC(=O)O.O | 71.4 ± 0.4 | 11.6 ± 0.4 | loss of water |
| CCC(C)CO.O=C=O | 77.4 ± 0.4 | -3.5 ± 0.4 | loss of carbon dioxide |
| CCC(C=C(O)O)CO | 78.8 ± 0.4 | 23.2 ± 0.4 | [1,3] hydrogen shift |
| CCC(C=C=O)CO.O | 79.9 ± 0.4 | 38.7 ± 0.4 | loss of water |
| C=O.CCCCC(=O)O | 94.7 ± 0.4 | 19.8 ± 0.4 | loss of formaldehyde |